Computed reactions and barriers (gas phase, no zero-point energy; products apart)

reactant: C#CCC([CH2:1][O:3]C(C)=[O:4])=[C:2]=O
product: C#CCC(=[CH2:1])[C:2](=O)[O:4]C(C)=[O:3]
bonds: broken C1-O3; formed C2-O4
barrier: 23 ± 1 kcal/mol
reaction energy: -13 ± 1 kcal/mol

reactant: C#CCC([CH2:1][O:3]C(C)=[O:4])=[C:2]=O
product: C#CCC1=[CH:1][C:2]1=O.CC(=[O:3])[OH:4]
bonds: broken C1-O3, C1-H5; formed C1-C2, O4-H5
barrier: 57 ± 1 kcal/mol
reaction energy: 33 ± 1 kcal/mol

reactant: C[C:3](OCC(=C=O)[CH2:1]C#[CH:2])=[O:4]
product: C[C:3]1([OH:4])OCC(=C=O)[CH:1]=C=[CH:2]1
bonds: broken C1-H5; formed C2-C3, O4-H5
barrier: 59 ± 1 kcal/mol
reaction energy: 19 ± 1 kcal/mol

reactant: CC(=O)OC[C:1](=C=[O:2])[CH2:3]C#[CH:4]
product: CC(=O)OC[C:1]#C[O:2][CH:4]=C=[CH2:3]
bonds: broken C1-C3; formed O2-C4
barrier: 62 ± 1 kcal/mol
reaction energy: 43 ± 1 kcal/mol

reactant: C#CC[C:1](COC([CH3:3])=[O:4])=[C:2]=O
product: C#CC[CH:1]1COC(=[CH2:3])[O:4][C:2]1=O
bonds: broken C3-H5; formed C1-H5, C2-O4
barrier: 65 ± 1 kcal/mol
reaction energy: 0 ± 1 kcal/mol

reactant: CC(=O)OCC(=[C:1]=O)[CH2:2][C:3]#[CH:4]
product: CC(=O)OCC1=[CH:2][CH:3]=[CH:4][C:1]1=O
bonds: broken C2-H5; formed C1-C4, C3-H5
barrier: 70 ± 1 kcal/mol
reaction energy: -36 ± 1 kcal/mol

* * *

reactant: C[C:1](OC(=O)[CH3:3])=[C:2]=O
product: C[C:1]1([CH:2]=O)OC(=O)[CH2:3]1
bonds: broken C3-H4; formed C1-C3, C2-H4
barrier: 53 ± 1 kcal/mol
reaction energy: -12 ± 1 kcal/mol

reactant: CC(=[C:1]=O)[O:2][C:3](C)=O
product: CC([C:1](=O)[C:3](C)=O)=[O:2]
bonds: broken O2-C3; formed C1-C3
barrier: 54 ± 2 kcal/mol
reaction energy: -9 ± 1 kcal/mol

reactant: CC([O:3][C:1](=C=O)[CH3:2])=[O:4]
product: CC(=[O:3])[OH:4].O=C=[C:1]=[CH2:2]
bonds: broken C1-O3, C2-H5; formed O4-H5
barrier: 58 ± 1 kcal/mol
reaction energy: 21 ± 1 kcal/mol

reactant: C[C:1](OC([CH3:3])=[O:4])=[C:2]=O
product: C[CH:1]1OC(=[CH2:3])[O:4][C:2]1=O
bonds: broken C3-H5; formed C1-H5, C2-O4
barrier: 63 ± 1 kcal/mol
reaction energy: -15 ± 1 kcal/mol

reactant: C[C:3](OC([CH3:1])=[C:2]=O)=[O:4]
product: C[CH:3]1OC(=[CH2:1])[C:2](=O)[O:4]1
bonds: broken C1-H5; formed C2-O4, C3-H5
barrier: 64 ± 1 kcal/mol
reaction energy: -17 ± 1 kcal/mol

reactant: CC(=[C:1]=O)[O:2][C:3](=O)[CH3:4]
product: CC([CH:1]=O)=[O:2].O=[C:3]=[CH2:4]
bonds: broken O2-C3, C4-H5; formed C1-H5
barrier: 66 ± 1 kcal/mol
reaction energy: 17 ± 1 kcal/mol